Computed barriers for different R in [R]C1=CC(=O)NC1=O with phosphaethene ([4+2] cycloaddition) (electronic energies, gas phase; relative to separate molecules; lowest routes found; machine-learned potential, ±4 kJ/mol)

R = propargyl: C#CCC1=CC(=O)NC1=O.C=P → C#CCC12C=C(NC1=O)OCP2

| R | barrier (kJ/mol) | reaction energy (kJ/mol) |
|---|---|---|
| difluoromethyl | 173 | 133 |
| ethyl | 182 | 147 |
| 2-thienyl | 186 | 158 |
| acetoxy | 188 | 146 |
| allyl | 195 | 156 |
| propargyl | 200 | 155 |